Computed barriers and reaction energies (electronic energies, gas phase; reactants and products apart; closed-shell steps only)

CCC(N)(F)C(S[SH:2])=[C:1]=S → CCC(N)(F)C(=S=[S:2])[CH:1]=S ([1,4] hydrogen shift): broken S2–H3; formed C1–H3; ΔE 13 ± 3 kJ/mol, barrier 133 ± 9 kJ/mol

CC[C:1](C(=C=S)SS)([NH2:2])[F:3] → CC[C:1](C(=C=S)SS)=[NH:2].[FH:3] (loss of hydrogen fluoride): broken C1–F3, N2–H4; formed F3–H4; ΔE 47 ± 3 kJ/mol, barrier 178 ± 3 kJ/mol

CCC(N)(F)C(=C=[S:1])[S:2][SH:3] → CCC(N)(F)C(=C=[S+:1][SH:3])[S-:2] ([1,4] shift of a group): broken S2–S3; formed S1–S3; ΔE 117 ± 3 kJ/mol, barrier 181 ± 3 kJ/mol

CC[C:1](N)([F:2])[C:3](=[C:4]=S)[S:5]S → CC/[C:1](N)=[C:3](\[F:2])[C:4](=S)[S:5]S (rearrangement): broken C1–F2, C3–S5; formed F2–C3, C4–S5; ΔE -26 ± 3 kJ/mol, barrier 248 ± 3 kJ/mol

CO[C:2]C1=NS1.ClC1C[PH:1]N1 → CO[C@H:2](C1=NS1)[P:1]1C[C@H](Cl)N1 (addition): broken P1–H3; formed P1–C2, H3–C2; ΔE -293 ± 3 kJ/mol, barrier -7 ± 3 kJ/mol

C(=[NH:3])=[C:4]=C1CO1.OC/[CH:1]=C(/F)[OH:2] → OC[CH:1](C(F)=[O:2])/[C:4]([C][NH2:3])=C1\CO1 (addition): broken O2–H5; formed C1–C4, H5–N3; ΔE -126 ± 4 kJ/mol, barrier 91 ± 4 kJ/mol

N=C=[C:3]=[C:4]1CO1.OC/[CH:1]=C(/F)[OH:2] → N=C=[C:3]([C@H:1](CO)C(F)=[O:2])[C@@H:4]1CO1 (addition): broken O2–H5; formed C1–C3, H5–C4; ΔE -251 ± 4 kJ/mol, barrier 135 ± 4 kJ/mol

C(=C=[C:3]1CO1)=[NH:2].OC/[CH:1]=C(\O)F → OC/[C:1](=C(\O)F)[C:3]1(C#C[NH2:2])CO1 (addition): broken C1–H4; formed C1–C3, H4–N2; ΔE -128 ± 4 kJ/mol, barrier 214 ± 4 kJ/mol

C/[CH:1]=[C:2]1\C[C:3]1(C)[O:4][NH2:5] → C[C:1]#[C:2]C[C:3](C)=[O:4].[NH3:5] (loss of ammonia): broken C1–H6, C2–C3, O4–N5; formed N5–H6; ΔE -181 ± 2 kJ/mol, barrier 192 ± 9 kJ/mol

C[C:3]1(ON)/C(=C/[CH3:1])[CH2:2]1 → C/[C:3](ON)=C(/C=[CH2:1])[CH3:2] (rearrangement): broken C1–H4, C2–C3; formed C2–H4; ΔE -84 ± 2 kJ/mol, barrier 222 ± 9 kJ/mol

C/[CH:1]=C1\C[C:2]1(C)[O:3][NH2:4] → C[CH2:1]C1=[C:2](C)C1.[O:3]=[NH:4] (fragmentation): broken C2–O3, N4–H5; formed C1–H5; ΔE 154 ± 2 kJ/mol, barrier 237 ± 2 kJ/mol

C/C=C1\C[C:1]1([CH3:2])[O:3]N → C/C=C1\C[C:1]1=[CH2:2].N[OH:3] (fragmentation): broken C1–O3, C2–H4; formed O3–H4; ΔE 110 ± 2 kJ/mol, barrier 320 ± 2 kJ/mol

C[C:2]1([O:3]N)C/C1=C\[CH3:1] → C[C:2]1=C(C=[CH2:1])C1.N[OH:3] (fragmentation): broken C1–H4, C2–O3; formed O3–H4; ΔE 109 ± 2 kJ/mol, barrier 340 ± 2 kJ/mol

C=C(O)[BH:1]OC.OCO[CH:2]1[NH:3][O:4]1 → C=C(O)[B:1](OC)[NH2:3].OCO[CH:2]=[O:4] (exchange): broken B1–H5, C2–N3, N3–O4; formed B1–N3, H5–N3; ΔE -407 ± 4 kJ/mol, barrier 133 ± 4 kJ/mol

O=[C:2]([CH3:1])[N:3]1CSCC1=[S:4] → C1SC[N:3]=C1[SH:4].O=[C:2]=[CH2:1] (loss of ketene): broken C1–H5, C2–N3; formed S4–H5; ΔE 160 ± 3 kJ/mol, barrier 179 ± 3 kJ/mol

CC(=O)N1CS[CH2:1]C1=[S:2] → CC(=O)N1CS[CH:1]=C1[SH:2] (rearrangement): broken C1–H3; formed S2–H3; ΔE 49 ± 3 kJ/mol, barrier 239 ± 3 kJ/mol

S=C1CSCN1C([CH3:1])=[O:2] → S=C1CSCN1C(=[CH2:1])[OH:2] ([1,3] hydrogen shift): broken C1–H3; formed O2–H3; ΔE 86 ± 3 kJ/mol, barrier 307 ± 3 kJ/mol

CONCC(=[NH:1])[CH:2](F)[CH2:3][OH:4] → CONC/C([NH2:1])=[CH:2]\F.[CH2:3]=[O:4] (loss of formaldehyde): broken C2–C3, O4–H5; formed N1–H5; ΔE 117 ± 3 kJ/mol, barrier 159 ± 3 kJ/mol

C[O:1][NH:2][CH2:3]C(=N)C(F)CO → C[OH:1].N=C(C(F)CO)[CH:3]=[NH:2] (loss of methanol): broken O1–N2, C3–H4; formed O1–H4; ΔE -87 ± 3 kJ/mol, barrier 237 ± 3 kJ/mol

N=C(C[NH:3][O:2][CH3:1])C(F)CO → N=C(C[NH2:3])C(F)CO.[CH2:1]=[O:2] (loss of formaldehyde): broken C1–H4, O2–N3; formed N3–H4; ΔE -87 ± 3 kJ/mol, barrier 257 ± 9 kJ/mol

C1C[CH:1]2[NH:2][C:3]2=N1 → C(C[CH:1]=[NH:2])[N+]#[C-:3] (rearrangement): broken C1–C3, N2–C3; ΔE -192 ± 2 kJ/mol, barrier 59 ± 2 kJ/mol

C[CH:2](C=C=[CH2:1])[Cl:3] → C/[CH:2]=C/C#[CH:1].[ClH:3] (loss of hydrogen chloride): broken C1–H4, C2–Cl3; formed Cl3–H4; ΔE 72 ± 2 kJ/mol, barrier 196 ± 2 kJ/mol

C=[C:1]=C[CH:2](C)[Cl:3] → C=[C:1](/C=[CH:2]\C)[Cl:3] ([1,3] shift of a group): broken C2–Cl3; formed C1–Cl3; ΔE -47 ± 2 kJ/mol, barrier 208 ± 2 kJ/mol

C=C=C[CH:1]([CH3:2])[Cl:3] → C=C=C[CH:1]=[CH2:2].[ClH:3] (loss of hydrogen chloride): broken C1–Cl3, C2–H4; formed Cl3–H4; ΔE 72 ± 2 kJ/mol, barrier 216 ± 2 kJ/mol

CC/[CH:1]=C1/CCOC(N)=C1[OH:2] → CC[CH2:1]C1=C([O-:2])C(=[NH2+])OCC1 ([1,4] hydrogen shift): broken O2–H3; formed C1–H3; ΔE 4 ± 3 kJ/mol, barrier 173 ± 3 kJ/mol

CC/C=C1/CC[O:1]C([NH2:2])=C1O → CC/C=C1/CC[OH+:1]C([NH-:2])=C1O ([1,3] hydrogen shift): broken N2–H3; formed O1–H3; ΔE 256 ± 3 kJ/mol, barrier 276 ± 3 kJ/mol

CC(N)(O)[N:1](C)C[SH:2] → CC(N)(O)[NH+:1](C)C[S-:2] ([1,3] hydrogen shift): broken S2–H3; formed N1–H3; ΔE 43 ± 2 kJ/mol, barrier 110 ± 2 kJ/mol

CN(CS)[C:1](C)([NH2:2])[OH:3] → CN(CS)[C:1](C)=[O:3].[NH3:2] (loss of ammonia): broken C1–N2, O3–H4; formed N2–H4; ΔE -33 ± 2 kJ/mol, barrier 165 ± 2 kJ/mol

CN(CS)[C:1](C)([NH2:2])[OH:3] → CN(CS)[C:1](C)=[NH:2].[OH2:3] (loss of water): broken C1–O3, N2–H4; formed O3–H4; ΔE 11 ± 2 kJ/mol, barrier 168 ± 2 kJ/mol

CN(CS)[C:1](N)([CH3:2])[OH:3] → CN(CS)[C:1](N)=[O:3].[CH4:2] (loss of methane): broken C1–C2, O3–H4; formed C2–H4; ΔE -58 ± 2 kJ/mol, barrier 289 ± 2 kJ/mol

C=[N:1]C(O)(C#C[OH:2])CCC → C=[NH+:1]C(O)(C#C[O-:2])CCC ([1,5] hydrogen shift): broken O2–H3; formed N1–H3; ΔE 16 ± 3 kJ/mol, barrier 146 ± 3 kJ/mol

CCC[C:3](O)(C#[C:4]O)[N:2]=[CH2:1] → CCC[C:3](O)=C=[CH:4]O.[CH:1]#[N:2] (loss of hydrogen cyanide): broken C1–H5, N2–C3; formed C4–H5; ΔE -33 ± 3 kJ/mol, barrier 159 ± 3 kJ/mol

C[CH2:4][CH2:3][C:2](O)(C#CO)N=[CH2:1] → C[CH:4]=[CH2:3].OC#C/[C:2](O)=N\[CH3:1] (loss of propene): broken C2–C3, C4–H5; formed C1–H5; ΔE 48 ± 3 kJ/mol, barrier 213 ± 3 kJ/mol

C=N[C:1](O)(C#[C:2]O)[CH2:3][CH2:4]C → C=N[C:1](O)=C=[CH:2]O.C[CH:4]=[CH2:3] (loss of propene): broken C1–C3, C4–H5; formed C2–H5; ΔE 58 ± 3 kJ/mol, barrier 226 ± 9 kJ/mol

C=NC(O)(CCC)[C:1]#C[OH:2] → C=NC(O)(CCC)[CH:1]=C=[O:2] (rearrangement): broken O2–H3; formed C1–H3; ΔE -143 ± 3 kJ/mol, barrier 266 ± 3 kJ/mol

C=N[C:1](CCC)([OH:2])[C:3]#CO → C=N[C:1](CCC)=[O:2].OC#[CH:3] (fragmentation): broken C1–C3, O2–H4; formed C3–H4; ΔE 30 ± 3 kJ/mol, barrier 295 ± 3 kJ/mol